Lowest calculated barriers found (electronic energies, gas phase; products apart; closed-shell steps only; machine-learned potential, ±0.8 kcal/mol)

Start: CCO/C(N)=C(/N)CC(C)Cl

| product | reaction energy (kcal/mol) | barrier (kcal/mol) |
|---|---|---|
| C=C.CC(Cl)C/C(N)=C(/N)O | 16.1 | 66.4 |
| CCOC(=N)C(=N)CC(C)Cl.[H][H] | 19.2 | 70.2 |
| CC(C)Cl.CCOC(N)=C=N | 39.5 | 119.8 |